Calculated reactions, lowest barriers found (gas phase, electronic energies; reactants and products apart; closed-shell steps only)

Reactant: C=[N+]=[N-].CS(=O)C1=CC1
Product: CS(=O)C12CC1CN=N2
Barrier: 5 ± 1 kcal/mol
Reaction energy: -65 ± 1 kcal/mol

Reactant: C=[N+]=[N-].CS(=O)C1=CC1
Product: CS(=O)C12CN=NC1C2
Barrier: 6 ± 1 kcal/mol
Reaction energy: -65 ± 1 kcal/mol

Reactant: C=[N+]=[N-].CS(=O)C1=CC1
Product: C=NN=S(C)(=O)C1=CC1
Barrier: 30 ± 1 kcal/mol
Reaction energy: 3 ± 1 kcal/mol

Reactant: C=[N+]=[N-].CS(=O)C1=CC1
Product: C=O.CSC1=CC1.N#N
Barrier: 48 ± 1 kcal/mol
Reaction energy: -70 ± 1 kcal/mol

---

Reactant: C=NC(=N)/C=C/CC(O)Cl
Product: C=NC(=N)/C=C/CC=O.Cl
Barrier: 37 ± 1 kcal/mol
Reaction energy: 12 ± 1 kcal/mol

Reactant: C=NC(=N)/C=C/CC(O)Cl
Product: C=CCC(=N)N=C.O=CCl
Barrier: 45 ± 1 kcal/mol
Reaction energy: 16 ± 1 kcal/mol

Reactant: C=NC(=N)/C=C/CC(O)Cl
Product: C=N.N#C/C=C/CC(O)Cl
Barrier: 62 ± 1 kcal/mol
Reaction energy: 10 ± 1 kcal/mol

Reactant: C=NC(=N)/C=C/CC(O)Cl
Product: C=NC(=N)C[C@@H]1C[C@@H](Cl)O1
Barrier: 71 ± 1 kcal/mol
Reaction energy: 10 ± 1 kcal/mol

Reactant: C=NC(=N)/C=C/CC(O)Cl
Product: C=NC(=N)/C=C/C=C/Cl.O
Barrier: 74 ± 1 kcal/mol
Reaction energy: 14 ± 1 kcal/mol

Reactant: C=NC(=N)/C=C/CC(O)Cl
Product: C=NC(=N)/C=C/C.O=CCl
Barrier: 92 ± 1 kcal/mol
Reaction energy: 13 ± 1 kcal/mol

---

Reactant: CCC(=N)[C@@]12C[C@@H]1C=C2C
Product: CCC(=N)C1=C(C)C=CC1
Barrier: 25 ± 2 kcal/mol
Reaction energy: -45 ± 1 kcal/mol

Reactant: CCC(=N)[C@@]12C[C@@H]1C=C2C
Product: C=C1CC(C)=C1C(=N)CC
Barrier: 62 ± 2 kcal/mol
Reaction energy: -19 ± 1 kcal/mol

Reactant: CCC(=N)[C@@]12C[C@@H]1C=C2C
Product: C=C1C=CC1(C)C(=N)CC
Barrier: 71 ± 2 kcal/mol
Reaction energy: -13 ± 1 kcal/mol

---

Reactant: CO.OC1=CC1
Product: CC=C=O.CO
Barrier: 20 ± 1 kcal/mol
Reaction energy: -43 ± 1 kcal/mol

Reactant: CO.OC1=CC1
Product: COC1(O)CC1
Barrier: 36 ± 1 kcal/mol
Reaction energy: -47 ± 1 kcal/mol

Reactant: CO.OC1=CC1
Product: CO[C@@H]1C[C@H]1O
Barrier: 46 ± 1 kcal/mol
Reaction energy: -39 ± 1 kcal/mol

---

Reactant: C=C=C(CC(C)C)NO
Product: C=C/C(CC(C)C)=[NH+]\[O-]
Barrier: 23 ± 1 kcal/mol
Reaction energy: -20 ± 1 kcal/mol

Reactant: C=C=C(CC(C)C)NO
Product: C=C(O)C(=N)CC(C)C
Barrier: 46 ± 1 kcal/mol
Reaction energy: -62 ± 1 kcal/mol

Reactant: C=C=C(CC(C)C)NO
Product: C=C/C(CC(C)C)=N/O
Barrier: 46 ± 1 kcal/mol
Reaction energy: -28 ± 1 kcal/mol

---

Reactant: C=CN(C)C.CP(C)C1=CC1
Product: CN(C)CCC1=C(P(C)C)C1
Barrier: 95 ± 1 kcal/mol
Reaction energy: -23 ± 1 kcal/mol

---

Reactant: C1=C(c2ccncc2)C1.C1=CCC=C1
Product: C1=C[C@H]2C[C@@H]1[C@@H]1C[C@]21c1ccncc1
Barrier: 11 ± 1 kcal/mol
Reaction energy: -46 ± 1 kcal/mol

Reactant: C1=C(c2ccncc2)C1.C1=CCC=C1
Product: C1=C[C@@]2(C3=CC3)[C@@H]3C=C[C@@H](C3)[C@H]2C=N1
Barrier: 30 ± 1 kcal/mol
Reaction energy: 6 ± 1 kcal/mol

Reactant: C1=C(c2ccncc2)C1.C1=CCC=C1
Product: C1=C[C@@H]2[C@H](C1)N1C=CC2(C2=CC2)C=C1
Barrier: 43 ± 1 kcal/mol
Reaction energy: 19 ± 1 kcal/mol

Reactant: C1=C(c2ccncc2)C1.C1=CCC=C1
Product: C1=CC(C2CC(C3=CC3)=CC=N2)C=C1
Barrier: 46 ± 1 kcal/mol
Reaction energy: 5 ± 1 kcal/mol

---

Reactant: C[C@@]12C[C@@H]1[C@@H](F)C2=O
Product: CC(=C=O)C/C=C/F
Barrier: 26 ± 1 kcal/mol
Reaction energy: -3 ± 1 kcal/mol

Reactant: C[C@@]12C[C@@H]1[C@@H](F)C2=O
Product: C=C1CCC(F)C1=O
Barrier: 65 ± 2 kcal/mol
Reaction energy: -25 ± 1 kcal/mol

Reactant: C[C@@]12C[C@@H]1[C@@H](F)C2=O
Product: C[C@@]12C[C@@H]1C(=O)[C@H]2F
Barrier: 71 ± 1 kcal/mol
Reaction energy: 0 ± 1 kcal/mol

Reactant: C[C@@]12C[C@@H]1[C@@H](F)C2=O
Product: CC1(/C(O)=C\F)C=C1
Barrier: 79 ± 1 kcal/mol
Reaction energy: 39 ± 1 kcal/mol

Reactant: C[C@@]12C[C@@H]1[C@@H](F)C2=O
Product: CC1=C[C@@H]1[C@@H](F)C=O
Barrier: 88 ± 1 kcal/mol
Reaction energy: 25 ± 1 kcal/mol

---

Reactant: C[C@@H]1C(C=S)=NOC[C@H]1F
Product: C/C=C(\C=S)N=O.C=CF
Barrier: 66 ± 1 kcal/mol
Reaction energy: 51 ± 1 kcal/mol

Reactant: C[C@@H]1C(C=S)=NOC[C@H]1F
Product: C/C=C(/C=S)N=O.C=CF
Barrier: 67 ± 1 kcal/mol
Reaction energy: 50 ± 1 kcal/mol

Reactant: C[C@@H]1C(C=S)=NOC[C@H]1F
Product: CC1=CCON=C1C=S.F
Barrier: 68 ± 1 kcal/mol
Reaction energy: 13 ± 1 kcal/mol

Reactant: C[C@@H]1C(C=S)=NOC[C@H]1F
Product: C=CC(F)CON=C=CS
Barrier: 75 ± 1 kcal/mol
Reaction energy: 43 ± 1 kcal/mol

Reactant: C[C@@H]1C(C=S)=NOC[C@H]1F
Product: C/C(=C(\C=S)N=O)C(C)F
Barrier: 89 ± 1 kcal/mol
Reaction energy: 24 ± 1 kcal/mol

Reactant: C[C@@H]1C(C=S)=NOC[C@H]1F
Product: C=C(F)[C@H](C)[C@@H](C=S)N=O
Barrier: 93 ± 1 kcal/mol
Reaction energy: 31 ± 1 kcal/mol

---

Reactant: F.FCC1=CC1
Product: FCC1(F)CC1
Barrier: 41 ± 1 kcal/mol
Reaction energy: -38 ± 1 kcal/mol

Reactant: F.FCC1=CC1
Product: FC[C@@H]1C[C@H]1F
Barrier: 45 ± 1 kcal/mol
Reaction energy: -36 ± 1 kcal/mol

---

Reactant: FCC1=CC1.c1ccncc1
Product: FC[C@@]12C[C@@H]1[C@@H]1C=C[C@H]2N=C1
Barrier: 20 ± 1 kcal/mol
Reaction energy: -29 ± 1 kcal/mol

Reactant: FCC1=CC1.c1ccncc1
Product: FC[C@@]12C[C@@H]1C1C=CN2C=C1
Barrier: 30 ± 1 kcal/mol
Reaction energy: -7 ± 1 kcal/mol

Reactant: FCC1=CC1.c1ccncc1
Product: FCC1=C[C@@H]1[C@H]1C=CN=CC1
Barrier: 44 ± 1 kcal/mol
Reaction energy: 8 ± 1 kcal/mol

Reactant: FCC1=CC1.c1ccncc1
Product: FCC1(C2CC=CC=N2)C=C1
Barrier: 46 ± 1 kcal/mol
Reaction energy: 6 ± 1 kcal/mol

Reactant: FCC1=CC1.c1ccncc1
Product: FCC1=C(C2C=CCC=N2)C1
Barrier: 47 ± 1 kcal/mol
Reaction energy: 7 ± 1 kcal/mol

---

Reactant: C1CC(C2COCO2)C1
Product: OCO/C=C/C1CCC1
Barrier: 79 ± 1 kcal/mol
Reaction energy: 7 ± 1 kcal/mol

Reactant: C1CC(C2COCO2)C1
Product: CC(OC=O)C1CCC1
Barrier: 85 ± 2 kcal/mol
Reaction energy: -21 ± 1 kcal/mol